Isomers by computed energy, kJ/mol (gas phase, no zero-point energy; best shapes found)

O/C1=N/C=C\C=C/SC1  0
O=C1CSCC2C=CN12  24 ± 3
O=C1CSC/C=C\C=N\1  66 ± 3
OC1=CSCC2C=CN12  97 ± 3
O\C1=N/C=C\C=C\SC1  111 ± 3
O=C1CSCC2C[C]N12  180 ± 3
[O-]C1=CSCC2C=C[NH+]12  184 ± 3
O=CCSCC1=CC=N1  265 ± 3

---

C[SiH]1NC=CN1  0
C[SiH]1N=CCN1  13 ± 2
C=CN[Si](C)=N  96 ± 2
C[Si]1=[NH+][CH-]CN1  165 ± 2

---

C=C(C)C1CCCNC1  0
C=C(C)C(=C)CNCC  72 ± 3
CCNCC1=C(C)CC1  102 ± 3

---

C/C=C/C=C\C(=S)/N=N/C  0
C/C=C/C=C=C([S-])/N=[NH+]/C  114 ± 3
C/C=C/C=C=C1SN1NC  163 ± 3

---

CC/C(C)=C/C(O)=P/C  0
CCC(C)C1=C(O)P1C  67 ± 3
CCC(C)=C=C(O)PC  71 ± 3

---

O=C1COC(CO)C1  0
O=C(/C=C/CO)CO  36 ± 1
O/C=C/C=C(\O)CO  65 ± 1
O=C1COC1CCO  85 ± 1
O=C(CO)CC1CO1  88 ± 1
OC/C=C/C1(O)CO1  131 ± 1
OCC=C=C(O)CO  152 ± 1

---

C/N=C(/O)C=C=O  0
CNC(=O)C#CO  94 ± 2
OC1=C=C(O)NC1  104 ± 2
C/N=C(/O)C#CO  147 ± 2
C=NC(O)=C=CO  157 ± 2
C=N/C(O)=C/[C]O  217 ± 2

---

CC(C)=C1C=NCOC1F  0
C=C(C)C1=CNCOC1F  4 ± 3
C=N/C=C(/C(=C)C)C(O)F  60 ± 3

---

C=C[C@H]1[C@H](C)[C@@H]1C=[OH+]  0
C=CC(C=[OH+])/C=C\C  24 ± 1
C=C[C+](/C=C\C)CO  30 ± 1
OCC1C=CCC[CH+]1  44 ± 1
C=CC(/C=C\[CH2+])CO  80 ± 1

---

CC(C)C(O)/C=C/C=O  0
CC1(C)[C@@H](/C=C\O)[C@H]1O  60 ± 2
CC(C)C(O)C=C=CO  102 ± 2